Calculated reaction path (gas phase, no zero-point energy; machine-learned potential, ±0.7 kcal/mol)

C=C(Cl)C(=C=O)C(=C)CS → C=C(Cl)C1C(=C)CSC1=O

Start (Å)
C -0.814 2.019 1.281
C -1.475 1.005 0.721
Cl -3.200 0.899 0.951
C -0.920 -0.100 -0.060
C -1.683 -1.182 -0.217
O -2.299 -2.144 -0.392
C 0.438 -0.149 -0.641
C 1.118 0.944 -1.007
C 1.055 -1.507 -0.823
S 1.384 -2.368 0.746
H -1.346 2.768 1.845
H 0.258 2.087 1.194
H 0.702 1.936 -0.929
H 2.115 0.845 -1.413
H 1.971 -1.424 -1.400
H 0.386 -2.180 -1.363
H 2.177 -1.418 1.256

Saddle point (Å), 36.8 kcal/mol above the start
C -0.833 1.858 1.565
C -1.252 0.866 0.784
Cl -2.868 0.882 0.138
C -0.402 -0.262 0.354
C -0.886 -1.591 0.550
O -1.780 -2.170 1.047
C 0.553 -0.084 -0.752
C 0.869 1.076 -1.331
C 1.184 -1.400 -1.149
S 0.969 -2.515 0.266
H -1.475 2.691 1.809
H 0.173 1.834 1.957
H 0.372 1.996 -1.058
H 1.629 1.113 -2.099
H 2.239 -1.293 -1.383
H 0.665 -1.846 -1.997
H 0.709 -1.127 1.049

Product (Å), -26.6 kcal/mol from the start
C -1.027 1.789 1.711
C -1.088 0.797 0.829
Cl -2.528 0.536 -0.100
C 0.023 -0.164 0.551
C -0.404 -1.618 0.820
O -1.140 -1.968 1.699
C 0.595 -0.124 -0.839
C 0.484 0.896 -1.685
C 1.286 -1.416 -1.182
S 0.365 -2.729 -0.330
H -1.861 2.453 1.871
H -0.125 1.935 2.288
H -0.027 1.805 -1.405
H 0.898 0.836 -2.682
H 2.316 -1.426 -0.824
H 1.278 -1.603 -2.251
H 0.821 0.033 1.277

Changing bonds at start, saddle and product (Å; atoms numbered as listed): S10-H17 1.34, 1.61, 3.23; C4-H17 3.61, 1.57, 1.10; C5-S10 3.43, 2.09, 1.77